Calculated barriers for different R in [R]N1C=CNC=C1 ([1,2] hydrogen shift) (electronic energies, gas phase; closed-shell steps only; lowest routes found; from a machine-learned potential, ±0.6 kcal/mol)

R = dihydroxyboryl: OB(O)N1C=CNC=C1 → OB(O)N1C=CN[C]C1

barrier, reaction energy (kcal/mol)
isopropyl: 56, 31
dihydroxyboryl: 60, 33
allyl: 60, 31
mercapto: 61, 32
amino: 61, 31